Calculated reaction path (electronic energies, gas phase; ±2 kJ/mol)

C=C[C@]1(F)N[C@@]1(C)Cl → C=C[C-](F)/[NH+]=C(/C)Cl (ring opening)

Start (Å)
C -1.452 -0.747 -1.434
C -1.510 0.245 -0.550
C -0.691 0.271 0.683
F -1.417 -0.127 1.770
N 0.196 1.391 0.911
C 0.773 0.051 0.759
C 1.674 -0.165 -0.417
Cl 1.360 -0.747 2.216
H -0.779 -1.581 -1.298
H -2.077 -0.747 -2.314
H -2.183 1.083 -0.683
H 0.163 1.663 1.887
H 1.806 -1.228 -0.612
H 2.648 0.276 -0.207
H 1.250 0.317 -1.293

Saddle point (Å), 171 kJ/mol above the start
C -1.507 -0.620 -1.304
C -1.878 0.119 -0.249
C -1.040 0.539 0.851
F -1.736 0.822 1.974
N 0.227 1.000 0.823
C 0.885 -0.160 0.570
C 1.982 -0.231 -0.440
Cl 1.087 -1.310 1.895
H -0.533 -1.082 -1.350
H -2.190 -0.774 -2.126
H -2.905 0.460 -0.166
H 0.567 1.935 1.019
H 2.119 -1.248 -0.801
H 2.931 0.088 0.005
H 1.750 0.417 -1.284

Product (Å), +99 kJ/mol from the start
C -1.913 -1.261 -0.664
C -2.107 -0.194 0.157
C -1.154 0.739 0.587
F -1.603 1.867 1.179
N 0.154 0.821 0.312
C 1.027 -0.155 -0.063
C 2.429 0.269 -0.350
Cl 0.851 -1.677 0.733
H -0.944 -1.560 -1.021
H -2.771 -1.818 -1.005
H -3.108 0.039 0.494
H 0.526 1.763 0.357
H 2.945 -0.509 -0.906
H 2.996 0.458 0.567
H 2.433 1.171 -0.960

Changing bonds at start, saddle and product (Å; atoms numbered as listed): C3-C6 1.48, 2.07, 2.44